Computed reactions, easiest found (gas phase, electronic energies; reactants and products apart; closed-shell steps only; from a machine-learned potential)

reaction, barrier, reaction energy (kJ/mol)
C[C@@]1(Cl)CCC[C@@H]1NO>>C=C1CCCC1NO.Cl  216 ± 3  91 ± 3
C[C@@]1(Cl)CCC[C@@H]1NO>>CC1(Cl)CCCC1=N.O  255 ± 3  -114 ± 3
C[C@@]1(Cl)CCC[C@@H]1NO>>C[C@@]1(Cl)CCC[C@H](O)N1  330 ± 9  -177 ± 3
C[C@@]1(Cl)CCC[C@@H]1NO>>CC(Cl)CCC/C=N\O  407 ± 3  21 ± 3
C[C@@]1(Cl)CCC[C@@H]1NO>>CCCC(C)(Cl)/C=N/O  409 ± 3  21 ± 3
B[C@@]1(CC)O[C@H](S)N[SiH2]1>>CCC1=[O+]C(S)N[SiH2][BH2-]1  12 ± 3  -2 ± 3
B[C@@]1(CC)O[C@H](S)N[SiH2]1>>B[C@@]1(CC)O[C@@H](N)S[SiH2]1  141 ± 3  -34 ± 3
B[C@@]1(CC)O[C@H](S)N[SiH2]1>>BC(O)(CC)[SiH2]NC=S  142 ± 3  -34 ± 3
B[C@@]1(CC)O[C@H](S)N[SiH2]1>>BC(CC)(OC=S)[SiH2]N  147 ± 3  -2 ± 3
B[C@@]1(CC)O[C@H](S)N[SiH2]1>>BC(O)(CC)[SiH2]/N=C/S  261 ± 3  21 ± 3
C=C1OC(O)COC1=O>>CC(=O)C(=O)OCC=O  176 ± 2  -12 ± 2
C=C1OC(O)COC1=O>>C=C(O)C(=O)OCC=O  211 ± 2  4 ± 2
C=C1OC(O)COC1=O>>CC(=O)C(=O)O/C=C/O  264 ± 2  26 ± 2
C=C1OC(O)COC1=O>>C=C1O[C@@H]2CO[C@@]1(O)O2  281 ± 2  54 ± 2
CC(C)C(C[SiH3])N1CC1>>C[C@@H]1C[SiH2]C[C@@H]1N1CC1.[H][H]  336 ± 3  47 ± 3
CC(C)C(C[SiH3])N1CC1>>CCC.[SiH3]/C=C\N1CC1  433 ± 3  97 ± 3
C#CCSC.NC(=O)C1NO1>>C=C(CSC)OC(=N)C1NO1  216 ± 3  -64 ± 3
CC1=CNC[Si](C)(Br)CC1=O>>CC1=CNC[Si](C)(Br)C=C1O  243 ± 3  44 ± 3
CC1=CNC[Si](C)(Br)CC1=O>>CC1=CN2C[Si@@](C)(Br)C[C@@]12O  265 ± 3  116 ± 3
CC1=CNC[Si](C)(Br)CC1=O>>C[C@@H]1C=[NH+]C[Si@@](C)(Br)C=C1[O-]  271 ± 3  128 ± 3
CC1=CNC[Si](C)(Br)CC1=O>>CC(=C=O)/C=N/C[Si](C)(C)Br  300 ± 3  66 ± 3
COO/C(C)=C\Cl>>C=O.CC(=O)CCl  52 ± 9  -241 ± 2
C=NSC(N)(S)OC=S>>C=NSC([NH3+])([S-])OC=S  127 ± 3  43 ± 3
C=NSC(N)(S)OC=S>>C=NS.NC(=S)OC=S  136 ± 3  4 ± 3